[R]CC(O)F: computed barriers for 9 substituents R (gas phase, no zero-point energy; products apart; closed-shell steps only; lowest routes found)

R = 4-(trifluoromethyl)phenyl: OC(F)Cc1ccc(C(F)(F)F)cc1 → Cc1ccc(C(F)(F)F)cc1.O=CF

| R | barrier (kcal/mol) | reaction energy (kcal/mol) |
|---|---|---|
| ethynyl | 88.3 ± 0.4 | 8.0 ± 0.4 |
| 2-furyl | 88.5 ± 0.6 | 8.6 ± 0.6 |
| 4-aminophenyl | 88.6 ± 0.8 | 10.6 ± 0.8 |
| cyclobutyl | 88.9 ± 0.6 | 9.2 ± 0.6 |
| 4-(trifluoromethyl)phenyl | 89.0 ± 1.0 | 8.9 ± 1.0 |
| H | 89.3 ± 0.3 | 7.2 ± 0.3 |
| fluoromethyl | 91.7 ± 0.4 | 9.0 ± 0.4 |
| phenoxy | 92.5 ± 0.8 | 9.8 ± 0.8 |
| carbamoyl | 92.5 ± 0.5 | 11.7 ± 0.5 |